Easiest reactions found, calculated (gas phase, no zero-point energy; products apart; from a machine-learned potential, ±3 kJ/mol)

reactant: CN/C(F)=C(\N)SN(C)OC
product: C=NOC.CNC(F)C(N)=S
barrier: 148 kJ/mol
reaction energy: -43 kJ/mol

reactant: CN/C(F)=C(\N)SN(C)OC
product: C=O.CN/C(F)=C(\N)N(C)S
barrier: 281 kJ/mol
reaction energy: -40 kJ/mol